Calculated reactions, lowest barriers found (gas phase, no zero-point energy; reactants and products apart; closed-shell steps only; from a machine-learned potential)

**C=C(Cl)C(=N)O.O=C=C(O)C=O**

| product | reaction energy (eV) | barrier (eV) | kind |
|---|---|---|---|
| C=C(Cl)C1(O)NC(=O)C(O)=CO1 | -1.62 ± 0.04 | 0.50 ± 0.04 | [4+2] cycloaddition |
| N=C(O)C1(Cl)CC(=O)C(O)=CO1 | -1.66 ± 0.04 | 1.05 ± 0.04 | [4+2] cycloaddition |
| CC(Cl)(C(=N)O)C(=O)C(=O)C=O | -1.21 ± 0.04 | 1.31 ± 0.04 | addition |

**N=C=C/C(Cl)=C(\N)F**

| product | reaction energy (eV) | barrier (eV) | kind |
|---|---|---|---|
| N=C/C=C(/Cl)C(=N)F | -0.57 ± 0.02 | 1.47 ± 0.03 | [1,5] hydrogen shift |
| N=C1C=C(Cl)C1(N)F | -0.18 ± 0.03 | 1.67 ± 0.02 | ring closure (ring of 4) |
| N#C/C=C(/Cl)C(N)F | -1.11 ± 0.02 | 1.99 ± 0.02 | [1,5] hydrogen shift |
| Cl.N#CC=C=C(N)F | 0.46 ± 0.02 | 2.15 ± 0.02 | loss of hydrogen chloride |
| F.N=C=CC(Cl)=C=N | 1.06 ± 0.02 | 2.78 ± 0.02 | loss of hydrogen fluoride |

**COC(C#CCF)C=S**

| product | reaction energy (eV) | barrier (eV) | kind |
|---|---|---|---|
| COc1csc(CF)c1 | -2.46 ± 0.03 | 1.39 ± 0.03 |  |
| COC1=C=C(CF)SC1 | -0.22 ± 0.03 | 1.51 ± 0.03 |  |
| C=O.FCC#C/C=C/S | 0.17 ± 0.03 | 1.73 ± 0.03 | loss of formaldehyde |
| CO[C@@H]1C(=C=CF)[C@H]1S | 0.72 ± 0.03 | 1.87 ± 0.03 |  |
| C=O.FCC=C=CC=S | 0.00 ± 0.03 | 1.96 ± 0.03 | loss of formaldehyde |

**CC1=C(N=S)N(C)O1.S=NOC1CC1**

| product | reaction energy (eV) | barrier (eV) | kind |
|---|---|---|---|
| CN1O[C@@](C)([C@@H]2C[C@@H]2ON=S)/C1=N\S | -1.53 ± 0.10 | 1.63 ± 0.10 | addition |

**C[C@@H]1O[C@H](C)C(=O)[C@](C)(O)O1**

| product | reaction energy (eV) | barrier (eV) | kind |
|---|---|---|---|
| C[C@@H]1O[C@H](C)[C@]2(O)O[C@]2(C)O1 | 0.62 ± 0.02 | 2.39 ± 0.02 |  |
| C=COC(C)C(=O)C(C)(O)O | 0.72 ± 0.02 | 2.94 ± 0.02 |  |
| C=CC(=O)[C@](C)(O)O[C@H](C)O | 0.43 ± 0.02 | 3.29 ± 0.02 |  |
| C=C1O[C@H](C)O[C@H](C)C1=O.O | 0.75 ± 0.02 | 3.30 ± 0.02 | loss of water |
| C.C[C@H]1OC(=O)C(=O)[C@@H](C)O1 | 0.31 ± 0.02 | 3.80 ± 0.02 | loss of methane |

**O=C=C(F)C#CNS**

| product | reaction energy (eV) | barrier (eV) | kind |
|---|---|---|---|
| O=C=C(F)C=C=[NH+][S-] | 0.44 ± 0.02 | 1.63 ± 0.03 | [1,4] hydrogen shift |
| O=CC(F)=C=C=[NH+][S-] | 0.01 ± 0.02 | 1.89 ± 0.03 | [1,6] hydrogen shift |

**CC1=NCOC1.N=C(Cl)OCBr**

| product | reaction energy (eV) | barrier (eV) | kind |
|---|---|---|---|
| C[C@@]1([C@@](N)(Cl)OCBr)COC=N1 | -0.98 ± 0.04 | 2.05 ± 0.04 | addition |
| C[C@@]1([C@](N)(Cl)OCBr)COC=N1 | -1.00 ± 0.04 | 2.21 ± 0.04 | addition |

**C=C(C)[C@@](C)(N)[C@@H](O)[SiH3]**

| product | reaction energy (eV) | barrier (eV) | kind |
|---|---|---|---|
| C=C(C)C(C)([NH3+])[C-](O)[SiH3] | 2.68 ± 0.03 | 3.02 ± 0.03 | [1,3] hydrogen shift |
| C[C@@H]1CO[C@@H]([SiH3])[C@]1(C)N | -0.27 ± 0.03 | 3.39 ± 0.03 |  |
| C=C(C)[C-](C)[NH2+][SiH2]CO | 1.44 ± 0.03 | 3.61 ± 0.03 |  |
| C=C(C)C(C)N.O=C[SiH3] | 0.98 ± 0.03 | 3.96 ± 0.03 |  |